Computed reactions, easiest found (gas phase, no zero-point energy; products apart; from a machine-learned potential, ±0.5 kcal/mol)

# NB1CCC(Br)C1
1. C=CCCB(N)Br; reaction energy -5 kcal/mol, barrier 40 kcal/mol
2. Br.NB1C=CCC1; reaction energy 18 kcal/mol, barrier 46 kcal/mol
3. Br.NB1CC=CC1; reaction energy 21 kcal/mol, barrier 49 kcal/mol
4. CCC(Br)CB=N; reaction energy 25 kcal/mol, barrier 78 kcal/mol
5. CC(Br)CCB=N; reaction energy 24 kcal/mol, barrier 79 kcal/mol
6. CCC(Br)/C=B/N; reaction energy 43 kcal/mol, barrier 79 kcal/mol